Calculated start, saddle point and product (gas phase, no zero-point energy; ±0.6 kcal/mol)

C/C(C=C=C=N)=C/N → C/C(C=N)=C/C=C=N ([1,5] hydrogen shift)

Start (Å)
C 2.178 0.737 1.100
C 0.893 0.422 0.380
C 0.258 -0.828 0.682
C -0.867 -1.337 0.157
C -1.893 -1.969 -0.238
N -2.883 -2.651 -0.570
C 0.384 1.317 -0.510
N -0.728 1.153 -1.271
H 2.972 0.043 0.824
H 2.050 0.673 2.182
H 2.520 1.743 0.866
H 0.753 -1.427 1.444
H -3.445 -2.232 -1.306
H 0.905 2.253 -0.670
H -1.125 1.949 -1.728
H -1.323 0.360 -1.089

Saddle point (Å), 13.8 kcal/mol above the start
C 2.208 0.595 0.982
C 0.876 0.450 0.296
C 0.067 -0.653 0.519
C -1.188 -0.806 -0.097
C -1.951 -1.862 -0.175
N -2.756 -2.783 -0.229
C 0.393 1.504 -0.511
N -0.725 1.413 -1.192
H 2.958 -0.064 0.546
H 2.135 0.355 2.042
H 2.582 1.614 0.899
H 0.402 -1.380 1.254
H -2.907 -3.274 -1.100
H 0.949 2.438 -0.531
H -1.085 2.265 -1.599
H -1.309 0.395 -0.850

Product (Å), -11.2 kcal/mol from the start
C 2.085 0.609 0.911
C 0.778 0.499 0.175
C -0.053 -0.542 0.410
C -1.344 -0.785 -0.196
C -2.043 -1.863 0.106
N -2.746 -2.788 0.487
C 0.515 1.588 -0.773
N -0.554 1.721 -1.466
H 2.926 0.646 0.216
H 2.234 -0.239 1.576
H 2.122 1.520 1.510
H 0.274 -1.279 1.135
H -2.654 -3.662 -0.024
H 1.333 2.311 -0.851
H -0.487 2.555 -2.045
H -1.742 -0.085 -0.916

Bond lengths, start to saddle to product (Å; atoms in order): N8-H16 1.01, 1.22, 2.23; C4-H16 2.15, 1.42, 1.08


COC1(O)CON=C1Br → CO.O=C1CON=C1Br (loss of methanol)

Start (Å)
C 1.684 0.560 0.308
O 0.957 0.197 -0.860
C -0.371 -0.187 -0.639
O -0.889 -0.569 -1.862
C -1.275 0.862 -0.002
O -1.436 0.472 1.374
N -1.040 -0.865 1.523
C -0.483 -1.245 0.443
Br 0.220 -2.952 0.241
H 1.839 -0.298 0.963
H 2.643 0.927 -0.042
H 1.177 1.349 0.866
H -0.233 -1.131 -2.287
H -2.245 0.843 -0.495
H -0.846 1.859 -0.029

Saddle point (Å), 43.8 kcal/mol above the start
C 1.943 0.016 0.116
O 0.871 0.461 -0.722
C -0.672 -0.147 -0.593
O -0.657 -0.604 -1.811
C -1.553 0.988 -0.135
O -1.579 0.886 1.297
N -1.210 -0.416 1.661
C -0.730 -1.010 0.636
Br -0.162 -2.774 0.700
H 2.125 -1.049 -0.013
H 2.825 0.587 -0.157
H 1.680 0.226 1.151
H 0.559 -0.126 -1.688
H -2.558 0.822 -0.525
H -1.178 1.965 -0.415

Product (Å), 4.1 kcal/mol from the start
C 2.032 0.410 0.509
O 1.248 0.585 -0.666
C -1.330 -0.549 -0.907
O -1.367 -0.917 -2.050
C -1.747 0.769 -0.309
O -1.465 0.652 1.091
N -0.967 -0.618 1.374
C -0.881 -1.297 0.293
Br -0.205 -3.018 0.253
H 2.158 -0.647 0.751
H 3.011 0.877 0.410
H 1.491 0.887 1.319
H 1.703 0.169 -1.400
H -2.815 0.937 -0.442
H -1.163 1.585 -0.725

Bond lengths, start to saddle to product (Å; atoms in order): O2-C3 1.40, 1.66, 2.83; O4-H13 0.96, 1.31, 3.32; O2-H13 2.28, 1.17, 0.96


CCN(CO)C(S)C#CO → CC[NH+](CO)C([S-])C#CO ([1,3] hydrogen shift)

Start (Å)
C 1.353 1.485 1.596
C 0.902 0.112 1.134
N 0.564 0.079 -0.294
C 0.673 -1.266 -0.826
O 2.024 -1.626 -0.983
C -0.729 0.691 -0.558
S -0.916 1.163 -2.315
C -1.892 -0.139 -0.209
C -2.818 -0.859 0.055
O -3.829 -1.605 0.432
H 1.644 1.448 2.645
H 0.565 2.232 1.507
H 2.207 1.819 1.009
H 0.056 -0.243 1.737
H 1.717 -0.597 1.268
H 0.135 -1.295 -1.775
H 0.247 -2.013 -0.150
H 2.430 -0.939 -1.519
H -0.776 1.609 0.021
H 0.189 1.919 -2.339
H -4.178 -2.080 -0.329

Saddle point (Å), 26.6 kcal/mol above the start
C 1.443 1.782 1.323
C 1.066 0.333 1.090
N 0.451 0.138 -0.234
C 0.578 -1.244 -0.722
O 1.917 -1.540 -0.990
C -0.965 0.663 -0.374
S -0.777 1.408 -2.031
C -2.004 -0.338 -0.197
C -2.891 -1.138 -0.060
O -3.851 -2.008 0.151
H 1.882 1.894 2.313
H 0.581 2.445 1.261
H 2.172 2.109 0.583
H 0.364 -0.026 1.849
H 1.952 -0.299 1.121
H -0.054 -1.322 -1.605
H 0.239 -1.941 0.044
H 2.162 -1.101 -1.808
H -1.078 1.440 0.379
H 0.611 0.913 -1.291
H -4.228 -2.275 -0.693

Product (Å), 14.5 kcal/mol from the start
C 1.301 1.561 1.575
C 0.934 0.180 1.075
N 0.496 0.198 -0.346
C 0.634 -1.147 -0.989
O 1.967 -1.360 -1.329
C -0.913 0.793 -0.620
S -0.939 1.245 -2.345
C -1.905 -0.183 -0.178
C -2.755 -0.961 0.166
O -3.674 -1.806 0.570
H 1.617 1.494 2.613
H 0.464 2.253 1.523
H 2.128 1.974 0.996
H 0.110 -0.257 1.641
H 1.791 -0.489 1.130
H -0.034 -1.131 -1.848
H 0.336 -1.886 -0.253
H 2.103 -1.021 -2.218
H -0.954 1.668 0.027
H 1.077 0.832 -0.903
H -4.216 -2.065 -0.182

Changing bonds at start, saddle and product (Å; atoms numbered as listed): S7-H20 1.34, 1.65, 2.51; N3-H20 2.78, 1.32, 1.02